Calculated reactions, lowest barriers found (gas phase, no zero-point energy; reactants and products apart; closed-shell steps only)

reactant: CC1=CN=CNC1
product: C=C(C)/C=N\C=N
reaction energy: +0.81 ± 0.02 eV
barrier: 1.80 ± 0.02 eV

reactant: CC1=CN=CNC1
product: CC1C=NC=NC1
reaction energy: +0.21 ± 0.02 eV
barrier: 2.28 ± 0.02 eV

reactant: CC1=CN=CNC1
product: CC1=CNCN=C1
reaction energy: +0.21 ± 0.02 eV
barrier: 2.51 ± 0.02 eV

reactant: CC1=CN=CNC1
product: CC1=CNC=[NH+][CH-]1
reaction energy: +1.61 ± 0.02 eV
barrier: 2.66 ± 0.02 eV

reactant: CC1=CN=CNC1
product: C=C1C=NCNC1
reaction energy: +0.48 ± 0.02 eV
barrier: 3.02 ± 0.02 eV

reactant: N=CCC(N)Br.OC1=NS1
product: Br.N=CCC=N.O=C=NS
reaction energy: -0.41 ± 0.03 eV
barrier: 0.15 ± 0.03 eV

reactant: N=CCC(N)Br.OC1=NS1
product: N=CCC(Br)N/C(O)=N\S
reaction energy: -1.72 ± 0.03 eV
barrier: 1.26 ± 0.03 eV

reactant: CC1=CCNOC1(C)N
product: C=C/C(C)=C(/C)N.N=O
reaction energy: +1.91 ± 0.09 eV
barrier: 2.23 ± 0.03 eV

reactant: CC1=CCNOC1(C)N
product: CC(=N)/C(C)=C\CNO
reaction energy: +0.58 ± 0.03 eV
barrier: 2.52 ± 0.03 eV

reactant: CC1=CCNOC1(C)N
product: CC1=C(C)ONC=C1.N
reaction energy: +0.91 ± 0.03 eV
barrier: 2.57 ± 0.03 eV

reactant: CC1=CCNOC1(C)N
product: CC1=CC[NH+]([O-])C1(C)N
reaction energy: +0.58 ± 0.03 eV
barrier: 2.66 ± 0.09 eV

reactant: CC1=CCNOC1(C)N
product: C/C(=C/C=N)C(C)(N)O
reaction energy: -1.09 ± 0.03 eV
barrier: 2.97 ± 0.03 eV

reactant: CC1=CCNOC1(C)N
product: C=C(N)/C(C)=C\CNO
reaction energy: +0.72 ± 0.03 eV
barrier: 3.15 ± 0.03 eV

reactant: CC1=CCNOC1(C)N
product: CC1=C[C@H](N)O[C@@]1(C)N
reaction energy: -1.50 ± 0.03 eV
barrier: 3.32 ± 0.03 eV

reactant: CC1=CCNOC1(C)N
product: C[C@]12CCNO[C@@]1(C)N2
reaction energy: +0.78 ± 0.03 eV
barrier: 3.61 ± 0.03 eV

reactant: CC1=CCNOC1(C)N
product: C/C=C/CNOC(C)=N
reaction energy: +0.44 ± 0.03 eV
barrier: 4.20 ± 0.03 eV